Ring closure (ring of 6), calculated barrier (electronic energies, gas phase; closed-shell steps only; machine-learned potential, ±3 kJ/mol)

(barrier; kJ/mol)
C=C=C(/N=N\C=N)ON | C=C1NC=NN=C1ON | 51
C=CC(/N=C/C)=C(N)/C=C/Cl | C=CC1=N[C@H](C)[C@H](Cl)C=C1N | 101
C=C/N=C(\C=N)NO | ONC1=CNCC=N1 | 121
N=C(S)/C=N\C#CF | FC1=C=NC=C(S)N1 | 147
C=NC#CC(F)=S | FC1=C=C=NCS1 | 151
C=C=C=C(F)C(=N)SC | CSC1=C(F)C#CCN1 | 240